Isomers, calculated energies in kcal/mol (gas phase, no zero-point energy; best shapes found; from a machine-learned potential, ±0.6 kcal/mol)

| isomer | energy |
|---|---|
| CC(CC#N)C(=O)O | 0.0 |
| CC1CC(=N)OC1=O | 1.5 |
| CC(CC#N)=C(O)O | 24.6 |
| CC(C=C=N)C(=O)O | 27.1 |
| CC1(C(=O)O)CC1=N | 36.6 |
| O=C(O)C1C[C]NC1 | 39.1 |